Calculated reaction energies (gas phase, no zero-point energy; reactants and products apart; ±0.5 kcal/mol)

product, reaction energy (kcal/mol)

CCO.C[Si](C)(C)C=C=O
CCOC(=O)C[Si](C)(C)C	-34.5  (addition)
C.CCO[Si](C)(C)C=C=O	-29.0
C/C(O)=C\[Si](C)(C)C.C=O	8.4
C=C=O.CC(O)[Si](C)(C)C	12.6

---

CCO.O=C=Cc1ccc(F)cc1
CCO/C(O)=C/c1ccc(F)cc1	-17.6  (addition)
CCOC(=O)Cc1ccc(F)cc1	-39.2  (addition)
CCO[C@@H]1C=C(C=C=O)C=C[C@H]1F	18.3  (addition)

---

CCO.O=C=Cc1ccccc1
CCOC(=O)/C=C1/C=CC=CC1	-12.4  (addition)
O=CC(CCO)c1ccccc1	-19.5  (addition)
CCOC1C=C(C=C=O)C=CC1	17.1  (addition)
O=C(/C=C1/C=CC=CC1)CCO	-2.4  (addition)

---

CCO.O=C=CF
CCOC(=O)CF	-53.5  (addition)
CCC(F)C(=O)O	-65.3
O=C(CF)CCO	-44.3  (addition)
O=CC(F)CCO	-39.4  (addition)